Calculated reaction energies (gas phase, electronic energies; reactants and products apart; from a machine-learned potential)

{
 "reactant": "CC(C)N=S.ClCN=C1CC1",
 "reactions_ev": [
  {
   "product": "CC(C)=NSN(CCl)C1CC1",
   "reaction_energy": -2.05,
   "error": 0.09,
   "type": "addition"
  },
  {
   "product": "CC(C)NSN(CCl)C1=CC1",
   "reaction_energy": -0.74,
   "error": 0.09,
   "type": "addition"
  }
 ]
}

* * *

{
 "reactant": "C/C=C(N)\\C(N)=N/C",
 "reactions_ev": [
  {
   "product": "C/C=C(/N)C(=N)NC",
   "reaction_energy": -0.11,
   "error": 0.02,
   "type": "[1,3] hydrogen shift"
  }
 ]
}

* * *

{
 "reactant": "C[C@H]1C[C@@]1(N)C=S",
 "reactions_ev": [
  {
   "product": "C[C@H]1CC(=[NH2+])[C@@H]1[S-]",
   "reaction_energy": 0.64,
   "error": 0.02,
   "type": "[1,2] shift of a group"
  },
  {
   "product": "CCCC(N)=C=S",
   "reaction_energy": 0.05,
   "error": 0.02
  },
  {
   "product": "C=CC/C(N)=C/S",
   "reaction_energy": -0.27,
   "error": 0.02
  },
  {
   "product": "C/C=C/C(N)C=S",
   "reaction_energy": -0.04,
   "error": 0.02
  },
  {
   "product": "CC(C)=C(N)C=S",
   "reaction_energy": -0.62,
   "error": 0.02
  },
  {
   "product": "C[C-]1CC1([NH3+])C=S",
   "reaction_energy": 2.55,
   "error": 0.02,
   "type": "[1,3] hydrogen shift"
  }
 ]
}

* * *

{
 "reactant": "CN(C)OC(O)=S",
 "reactions_ev": [
  {
   "product": "C=NC.O=C(O)S",
   "reaction_energy": -1.08,
   "error": 0.02
  },
  {
   "product": "CN(C)OC(=O)S",
   "reaction_energy": -0.21,
   "error": 0.02,
   "type": "[1,3] hydrogen shift"
  },
  {
   "product": "CN(C)O.O=C=S",
   "reaction_energy": -0.32,
   "error": 0.02
  }
 ]
}